Calculated relative energies of isomers, kJ/mol (gas phase, electronic energies; best shapes found; from a machine-learned potential, ±2 kJ/mol)

isomer,energy
N=C/C=N/C/N=C/Cl,0
C=N[C@H](Cl)[C@@H]1C=NN1,120
Cl/C=N/CN1C=CN1,160
ClCN1CN2N=CC12,193

isomer,energy
CO[SiH2]CCN,0
COC(N)C[SiH3],127
COC([SiH3])CN,175